Easiest reactions found, calculated (gas phase, electronic energies; reactants and products apart; closed-shell steps only; machine-learned potential)

reaction, reaction energy, barrier (kcal/mol)
C=CC(N(C)C)N(C)CC>>C/C=C/N(C)C.C=NCC  9.9 ± 0.7  53.8 ± 0.7
C=CC(N(C)C)N(C)CC>>CCN1CCCC1N(C)C  -20.9 ± 0.7  103.7 ± 0.7
N#CC(=O)SO.N=C=CC(N)S>>N#C[C@@H](C(=N)C(=O)SO)[C@@H](N)S  -41.5 ± 0.8  17.0 ± 0.8
N#CC(=O)SO.N=C=CC(N)S>>N=C(/C=C(\N)S)/N=C/C(=O)SO  -35.6 ± 0.8  31.9 ± 0.8
N#CC(=O)SO.N=C=CC(N)S>>N=C=CC(N)SC(=N)C(=O)SO  -18.7 ± 0.9  50.2 ± 0.8
N#CC(=O)SO.N=C=CC(N)S>>N=C1OC(SO)=C=N[C@@H]1[C@H](N)S  21.9 ± 0.8  60.0 ± 0.9
NC#C/C(=N\O)P1=[NH+]CC=1[O-]>>NC=C=C(N=O)P1=[NH+]CC=1[O-]  13.3 ± 0.8  35.5 ± 0.9
NC#C/C(=N\O)P1=[NH+]CC=1[O-]>>[NH2+]=C=C/C(=N\O)P1NC=C1[O-]  39.9 ± 2.1  50.7 ± 0.8
NC#C/C(=N\O)P1=[NH+]CC=1[O-]>>NC#C/C(=N\O)P1NC[C]O1  23.5 ± 0.8  67.7 ± 2.1
NC#C/C(=N\O)P1=[NH+]CC=1[O-]>>N=C=C/C(=N\O)P1=[NH+]CC=1[O-]  -12.6 ± 0.8  73.2 ± 0.8
C[C@@H]([C@@H](C=N)NO)N(C)N>>C[C@H]1[C@H](NO)[C@@H](N)NN1C  -13.3 ± 0.7  47.6 ± 0.7
C[C@@H]([C@@H](C=N)NO)N(C)N>>CC(C(=N)C=N)N(C)N.O  -29.8 ± 0.7  58.9 ± 0.7
C[C@@H]([C@@H](C=N)NO)N(C)N>>CC(C=N)N(C)N.N=CO  -26.8 ± 0.7  66.9 ± 0.7
C[C@@H]([C@@H](C=N)NO)N(C)N>>C#N.CC(CNO)N(C)N  11.9 ± 0.7  103.6 ± 0.7
C=CCC(O)N(C)C>>C=CCC=O.CNC  15.8 ± 0.6  37.5 ± 0.6
C=CCC(O)N(C)C>>C=CC.CN(C)C=O  -3.6 ± 0.6  43.5 ± 0.6
C=CCC(O)N(C)C>>C[C@@H]1C[C@@H](N(C)C)O1  3.5 ± 0.6  69.0 ± 0.6
C=CCC(O)N(C)C>>C[C@@H]1C[C@H](O)N(C)C1  -20.1 ± 0.6  92.6 ± 0.6
CC1(CCl)CSCP1>>CC1(Cl)CPCSC1  -2.1 ± 0.6  50.0 ± 0.6
CC1(CCl)CSCP1>>C=PC(C)(CS)CCl  22.2 ± 0.6  55.5 ± 0.6
CC1(CCl)CSCP1>>CSC/P=C(\C)CCl  20.5 ± 0.6  93.0 ± 0.6